Loss of ketene: 5 computed examples (electronic energies, gas phase; products apart; closed-shell steps only; ±0.5 kcal/mol)

(reaction energy; kcal/mol)
C=CC(C)(C(C)=O)C(=O)Br → C/C=C(\C)C(=O)Br.C=C=O: +20
CC(=O)SN=O → C=C=O.ON=S: +33
CCC/C(C)=C(/O)C(C)=O → C=C=O.CCC/C(C)=C/O: +34
C#CC(CCC)C(C)=O → C=C=CCCC.C=C=O: +27
CC(=O)C(F)(P)C#N → C=C=O.N=C=C(F)P: +53